Calculated reaction path (gas phase, electronic energies; from a machine-learned potential, ±0.7 kcal/mol)

CSB[C@](C)(CO)[C@H](C)Cl → C=C(C)C(C)Cl.CSBO

Reactant (Å):
C -1.90 1.74 -2.52
S -1.79 1.11 -0.82
B -0.12 0.54 -0.71
C 0.45 -0.10 0.63
C -0.55 -0.12 1.79
C 1.65 0.80 0.98
O 1.33 2.18 0.87
C 0.96 -1.50 0.28
C -0.12 -2.49 -0.12
Cl 1.89 -2.22 1.66
H -2.90 2.13 -2.66
H -1.71 0.95 -3.23
H -1.18 2.54 -2.66
H 0.58 0.61 -1.68
H -0.11 -0.59 2.67
H -1.47 -0.64 1.53
H -0.84 0.90 2.05
H 2.01 0.56 1.99
H 2.46 0.63 0.28
H 0.70 2.40 1.55
H 1.69 -1.42 -0.52
H -0.82 -2.66 0.70
H -0.68 -2.10 -0.97
H 0.32 -3.44 -0.40

Transition state (Å), 25 kcal/mol above it:
C -1.80 1.70 -2.22
S -1.68 1.16 -0.50
B 0.17 0.88 -0.44
C 0.55 -0.25 0.91
C -0.56 -0.40 1.94
C 1.53 0.72 1.16
O 0.96 2.13 -0.08
C 1.04 -1.53 0.26
C -0.05 -2.37 -0.37
Cl 1.90 -2.54 1.51
H -2.79 2.12 -2.37
H -1.66 0.86 -2.90
H -1.06 2.47 -2.44
H 0.63 0.41 -1.45
H -0.23 -1.05 2.75
H -1.46 -0.81 1.50
H -0.82 0.57 2.36
H 1.46 1.39 2.00
H 2.51 0.65 0.70
H 0.37 2.72 0.40
H 1.80 -1.29 -0.47
H -0.76 -2.71 0.39
H -0.59 -1.78 -1.10
H 0.38 -3.24 -0.85

Product (Å), at -23 kcal/mol:
C -2.63 1.57 -2.49
S -1.48 1.26 -1.11
B 0.11 1.59 -1.90
C 0.79 -0.38 1.69
C -0.63 -0.51 2.12
C 1.50 0.74 1.88
O 1.27 1.46 -1.22
C 1.44 -1.56 1.03
C 0.65 -2.15 -0.12
Cl 1.70 -2.85 2.28
H -3.62 1.65 -2.06
H -2.61 0.75 -3.19
H -2.38 2.50 -2.98
H 0.15 1.94 -3.04
H -0.76 -1.39 2.75
H -1.29 -0.62 1.25
H -0.95 0.37 2.68
H 1.06 1.61 2.35
H 2.54 0.81 1.58
H 1.17 1.19 -0.30
H 2.44 -1.29 0.70
H -0.32 -2.52 0.23
H 0.47 -1.39 -0.87
H 1.19 -2.98 -0.57

Bond lengths, start to saddle to product (Å; atoms in order): B3–C4 1.59, 1.80, 4.15; C6–O7 1.42, 1.97, 3.19; B3–O7 2.70, 1.52, 1.35


CC(C)(S)C#CC(=O)CCN → CC1(C)S/C1=C/C(=O)CCN

Reactant (Å):
C 1.59 -2.82 -0.04
C 0.30 -2.15 -0.50
C -0.89 -3.09 -0.35
S 0.39 -1.73 -2.29
C 0.08 -0.92 0.25
C -0.05 0.11 0.89
C -0.21 1.38 1.56
O 0.47 1.68 2.52
C -1.24 2.33 0.99
C -0.54 3.47 0.25
N 0.25 2.93 -0.84
H 2.44 -2.16 -0.17
H 1.76 -3.73 -0.62
H 1.51 -3.08 1.02
H -0.73 -3.99 -0.95
H -0.99 -3.39 0.70
H -1.81 -2.61 -0.67
H 1.38 -0.84 -2.18
H -1.91 1.80 0.31
H -1.82 2.73 1.82
H -1.29 4.20 -0.06
H 0.14 3.96 0.95
H -0.35 2.52 -1.55
H 0.78 3.66 -1.30

Transition state (Å), 60 kcal/mol above it:
C 1.58 -3.08 0.29
C 0.33 -2.34 -0.18
C -0.93 -3.19 -0.03
S 0.54 -1.66 -1.91
C 0.21 -1.03 0.38
C 0.08 0.20 0.54
C -0.14 1.51 1.19
O 0.52 1.85 2.14
C -1.20 2.39 0.56
C -0.49 3.52 -0.17
N 0.39 2.96 -1.19
H 2.46 -2.45 0.18
H 1.71 -3.95 -0.35
H 1.49 -3.41 1.32
H -0.83 -4.06 -0.67
H -1.06 -3.52 1.00
H -1.81 -2.63 -0.34
H 0.23 -0.06 -0.72
H -1.81 1.81 -0.13
H -1.83 2.78 1.36
H -1.24 4.22 -0.57
H 0.12 4.07 0.55
H -0.13 2.65 -2.00
H 1.07 3.64 -1.50

Product (Å), at -18 kcal/mol:
C 1.75 -2.26 0.74
C 0.59 -2.29 -0.21
C -0.55 -3.19 0.18
S 1.03 -2.26 -2.05
C 0.31 -1.11 -1.00
C -0.21 0.12 -0.93
C -0.72 0.59 0.37
O -0.64 -0.08 1.39
C -1.35 1.97 0.42
C -0.34 3.10 0.27
N 0.06 3.27 -1.13
H 2.54 -1.60 0.37
H 2.16 -3.26 0.88
H 1.40 -1.88 1.70
H -0.20 -4.21 0.31
H -0.96 -2.83 1.12
H -1.33 -3.18 -0.58
H -0.24 0.78 -1.78
H -2.10 2.06 -0.38
H -1.86 2.05 1.38
H -0.77 4.01 0.70
H 0.56 2.86 0.85
H -0.69 3.69 -1.66
H 0.85 3.89 -1.20

Changing bonds at start, saddle and product (Å; atoms numbered as listed): S4–H18 1.34, 2.02, 3.31; S4–C5 2.69, 2.39, 1.72; C6–H18 3.51, 1.30, 1.08


CN[C@H](C)S[C@]1(F)CNN1 → C/C=[NH+]\C.FC1([S-])CNN1 (dissociation)

Reactant (Å):
C -1.33 -2.51 1.23
N -0.07 -2.18 0.60
C 0.34 -0.81 0.71
C 0.56 -0.39 2.16
S -0.88 0.37 -0.11
C 0.31 1.48 -0.85
F 1.13 2.01 0.14
C -0.22 2.56 -1.78
N 0.72 2.06 -2.83
N 1.16 0.97 -1.93
H -1.58 -3.54 0.98
H -1.24 -2.45 2.31
H -2.16 -1.87 0.92
H -0.10 -2.44 -0.38
H 1.26 -0.68 0.15
H -0.38 -0.38 2.71
H 0.97 0.62 2.19
H 1.25 -1.08 2.63
H -1.26 2.43 -2.07
H -0.03 3.57 -1.43
H 1.51 2.68 -2.91
H 0.76 0.11 -2.30

Transition state (Å), 28 kcal/mol above it:
C -0.66 -2.51 1.57
N 0.21 -1.86 0.60
C 0.88 -0.79 0.81
C 1.06 -0.19 2.16
S -1.84 0.29 -0.42
C -0.53 1.27 -1.03
F 0.31 1.76 0.03
C -0.68 2.43 -2.01
N 0.48 1.88 -2.79
N 0.43 0.64 -1.97
H -0.81 -3.54 1.27
H -0.22 -2.47 2.56
H -1.61 -1.96 1.55
H 0.02 -2.07 -0.37
H 1.31 -0.33 -0.07
H 0.10 -0.12 2.67
H 1.47 0.80 2.05
H 1.73 -0.82 2.75
H -1.60 2.36 -2.59
H -0.55 3.43 -1.60
H 1.32 2.35 -2.49
H -0.11 -0.01 -2.53

Product (Å), at 16 kcal/mol:
C -1.14 -1.42 2.33
N -0.40 -1.05 1.14
C 0.83 -0.76 1.04
C 1.84 -0.74 2.13
S -1.87 -0.42 -1.35
C -0.68 0.87 -1.54
F -0.47 1.56 -0.33
C -0.73 1.91 -2.66
N 0.71 1.65 -2.95
N 0.68 0.49 -2.01
H -1.56 -2.41 2.19
H -0.52 -1.42 3.22
H -1.96 -0.72 2.45
H -1.01 -0.92 0.21
H 1.14 -0.46 0.04
H 1.47 -1.07 3.09
H 2.22 0.28 2.22
H 2.68 -1.37 1.83
H -1.35 1.59 -3.50
H -0.99 2.92 -2.35
H 1.27 2.34 -2.46
H 0.56 -0.33 -2.60

Bond lengths, start to saddle to product (Å; atoms in order): C3–S5 1.88, 3.17, 3.62